Calculated relative energies of isomers, kcal/mol (gas phase, electronic energies; best shapes found; ±0.3 kcal/mol)

isomer,energy
C/C=C/C(=O)CC,0.0
CCC1=CCCO1,5.0
CCC(=O)C1CC1,6.3
C=C/C=C(\O)CC,10.3
C/C=C(\O)C1CC1,19.6
C/C=C(/O)C1CC1,21.1
CCC(O)=C1CC1,30.2